Calculated reactions (gas phase, electronic energies; relative to separate molecules)

CO[CH:3]([O:2]C#[C:1]C)[OH:4]>>CO[CH:3]=[O:4].C[CH:1]=C=[O:2]
broken O2–C3, O4–H5; formed C1–H5
barrier 66 ± 2 kJ/mol

CC#C[O:1][CH:2](OC)[OH:3]>>CC#C[OH:1].CO[CH:2]=[O:3]
broken O1–C2, O3–H4; formed O1–H4
barrier 130 ± 1 kJ/mol

C=CCc1c[cH:1]c[nH:2]1.CC(=[O:3])[OH:4]>>C=CCC1=C[CH2:1]C=[N:2]1.CC([OH:3])=[O:4]
broken N2–H5, O4–H6; formed C1–H6, H5–O3
barrier 139 ± 4 kJ/mol

CC(=[O:3])[OH:4].c1c[nH]c(C[CH:1]=[CH2:2])c1>>CC([O:3][CH:1](Cc1ccc[nH]1)[CH3:2])=[O:4]
broken O4–H5; formed C1–O3, C2–H5
barrier 141 ± 4 kJ/mol

C=CCc1c[cH:1][cH:2][nH]1.CC(=[O:3])[OH:4]>>C=CCC1=C[CH2:1][CH:2]([O:3]C(C)=[O:4])N1
broken O4–H5; formed C1–H5, C2–O3
barrier 142 ± 4 kJ/mol

C([CH2:1]c1ccc[nH]1)=[CH2:2].C[C:3](O)=[O:4]>>C[C:3](O)([CH2:2]/C=[CH:1]/c1ccc[nH]1)[OH:4]
broken C1–H5; formed C2–C3, H5–O4
barrier 178 ± 4 kJ/mol

OC([CH3:3])=[O:4].c1c[nH]c(C[CH:1]=[CH2:2])c1>>OC(=[CH2:3])[O:4][CH:1](Cc1ccc[nH]1)[CH3:2]
broken C3–H5; formed C1–O4, C2–H5
barrier 198 ± 4 kJ/mol

C=CC[c:2]1[nH]cc[cH:1]1.OC([CH3:3])=[O:4]>>C=CC[C:2]1([O:4]C(O)=[CH2:3])NC=C[CH2:1]1
broken C3–H5; formed C1–H5, C2–O4
barrier 220 ± 4 kJ/mol

C=C(C)C(=O)[SiH2]/[CH:1]=C\[OH:2]>>C=C(C)C(=O)[SiH2][CH2:1]C=[O:2]
broken O2–H3; formed C1–H3
barrier 157 ± 3 kJ/mol

C[C:2](C(=O)[SiH2]/[CH:3]=C\[OH:4])=[CH2:1]>>C[C@@H:2]1C(=O)[SiH2][C@@H:3](C=[O:4])[CH2:1]1
broken O4–H5; formed C1–C3, C2–H5
barrier 190 ± 3 kJ/mol

CC(C(=[O:2])[SiH2:3]/C=C\O)=[CH2:1]>>CC(=C1[O:2][SiH:3]1/C=C\O)[CH3:1]
broken Si3–H4; formed C1–H4, O2–Si3
barrier 225 ± 3 kJ/mol

O=C([SiH2]/[CH:3]=[CH:4]\O)C(=[CH2:1])[CH3:2]>>O=C1[SiH2][CH:3]([CH2:4]O)[CH2:1]C1=[CH2:2]
broken C2–H5; formed C1–C3, C4–H5
barrier 258 ± 3 kJ/mol

O=C([SiH2]/[CH:3]=[CH:4]\O)C(=[CH2:1])[CH3:2]>>O=C1[SiH2][CH2:3][CH:4](O)[CH2:1]C1=[CH2:2]
broken C2–H5; formed C1–C4, C3–H5
barrier 260 ± 3 kJ/mol

C[C:2](C(=O)[SiH2]/C=C\[OH:3])=[CH2:1]>>C[CH:2]1C(=O)[SiH2]C=C[O:3][CH2:1]1
broken O3–H4; formed C1–O3, C2–H4
barrier 277 ± 3 kJ/mol

C[S:1](=O)(c1ccc[nH]1)=[O:2].[SiH4:3]>>C[S:1](=O)c1ccc[nH]1.[OH:2][SiH3:3]
broken S1–O2, Si3–H4; formed O2–Si3, O2–H4
barrier 189 ± 3 kJ/mol

CS(=O)(c1[nH]cc[cH:1]1)=[O:2].[SiH4:3]>>CS(=O)(=C1NC=C[CH2:1]1)[O:2][SiH3:3]
broken Si3–H4; formed C1–H4, O2–Si3
barrier 247 ± 3 kJ/mol

CS(=O)(c1[nH]cc[cH:1]1)=[O:2].[SiH4:3]>>CS(=O)(=C1NC=C[CH:1]1[SiH3:3])[OH:2]
broken Si3–H4; formed C1–Si3, O2–H4
barrier 324 ± 3 kJ/mol